Computed reactions, easiest found (gas phase, no zero-point energy; relative to the pair in contact; machine-learned potential, ±0.03 eV)

# C=O.CS(=O)(O)=C1C=CC=[NH+]1

| product | barrier (eV) | reaction energy (eV) | kind |
|---|---|---|---|
| CS(=O)(OCO)=C1C=CC=[NH+]1 | 0.77 | -0.01 | addition |